Calculated reactions, lowest barriers found (electronic energies, gas phase; reactants and products apart; closed-shell steps only; from a machine-learned potential)

C=C(CO)CO.N=CC(N)(O)F
- CC(CO)(CO)/N=C\C(N)(O)F: Ea = 53.4 ± 0.8 kcal/mol   ΔE -15.0 ± 0.8 kcal/mol
- CC(CO)(CO)NC(O)(F)C=N: Ea = 65.2 ± 0.9 kcal/mol   ΔE -18.7 ± 0.8 kcal/mol
- C=C(CO)COC=N.NC(O)F: Ea = 85.7 ± 0.8 kcal/mol   ΔE -2.7 ± 0.8 kcal/mol

C[C@@H](C#N)[C@H](C)C=S
- CC=C=NS/C=C/C: Ea = 45.6 ± 0.7 kcal/mol   ΔE 36.3 ± 0.6 kcal/mol
- CC=C=N.CC=C=S: Ea = 81.1 ± 0.6 kcal/mol   ΔE 51.0 ± 0.6 kcal/mol
- CC1=CSC(=N)C1C: Ea = 85.6 ± 2.1 kcal/mol   ΔE -8.7 ± 0.6 kcal/mol

COC12CC(=O)N1N2
- COC1=[NH+]N=C([O-])C1: Ea = 13.8 ± 0.6 kcal/mol   ΔE -24.4 ± 0.6 kcal/mol
- COC(=N)N1CC1=O: Ea = 39.9 ± 2.1 kcal/mol   ΔE -25.5 ± 0.6 kcal/mol
- C=C=O.COC1=NN1: Ea = 53.3 ± 0.6 kcal/mol   ΔE 31.0 ± 0.6 kcal/mol

NOC(Cl)=C=C1CCS1
- [O-][NH2+]C1(C#CCl)CCS1: Ea = 53.1 ± 2.1 kcal/mol   ΔE 23.7 ± 0.6 kcal/mol
- ClC#CC1CCS1.N=O: Ea = 56.9 ± 0.7 kcal/mol   ΔE 34.2 ± 0.6 kcal/mol
- C=C.NOC(Cl)=C=C=S: Ea = 63.5 ± 2.1 kcal/mol   ΔE 19.4 ± 0.6 kcal/mol

ClOPCBr.O=c1[nH]o[nH]on1Cl
- ClOP(CBr)OC1NONON1Cl: Ea = 43.0 ± 0.9 kcal/mol   ΔE -23.2 ± 0.9 kcal/mol

CC(CCCl)N(C)N
- C=CC(C)N(C)N.Cl: Ea = 64.8 ± 0.6 kcal/mol   ΔE 19.4 ± 0.6 kcal/mol
- C/N=C(/C)CCCl.N: Ea = 76.8 ± 0.6 kcal/mol   ΔE -11.6 ± 0.6 kcal/mol
- C/N=C(\C)CCCl.N: Ea = 76.9 ± 0.6 kcal/mol   ΔE -13.7 ± 0.6 kcal/mol

ClCC1CCN1
- ClC1CCNC1: Ea = 46.1 ± 0.4 kcal/mol   ΔE -18.8 ± 0.4 kcal/mol
- C=C1CCN1.Cl: Ea = 62.7 ± 0.4 kcal/mol   ΔE 15.0 ± 0.4 kcal/mol
- NCC/C=C/Cl: Ea = 63.7 ± 0.5 kcal/mol   ΔE -6.7 ± 0.4 kcal/mol
- ClC1CCCN1: Ea = 66.5 ± 0.4 kcal/mol   ΔE -24.3 ± 0.4 kcal/mol

CSC1=COC=N1.O=CC1=COO1
- CSC1=CO[C@H]2OC=C3OO[C@H]3N12: Ea = 25.5 ± 0.9 kcal/mol   ΔE 9.6 ± 0.9 kcal/mol
- CS[C@]12N=CO[C@H]1OC=C1OO[C@@H]12: Ea = 33.8 ± 0.9 kcal/mol   ΔE -10.0 ± 0.9 kcal/mol

CC1C=CC(O)(O)C1
- CC1C=CC(=O)C1.O: Ea = 42.2 ± 0.3 kcal/mol   ΔE 1.9 ± 0.3 kcal/mol
- CC1=CC=C(O)C1.O: Ea = 60.5 ± 0.3 kcal/mol   ΔE 13.6 ± 0.3 kcal/mol
- C[C@H]1CC(O)=C[C@@H]1O: Ea = 65.0 ± 0.3 kcal/mol   ΔE 4.4 ± 0.3 kcal/mol
- C[C@H]1C[C@H]2O[C@@]2(O)C1: Ea = 71.8 ± 0.3 kcal/mol   ΔE 12.4 ± 0.3 kcal/mol
- C[C@H]1C[C@@H]2O[C@]2(O)C1: Ea = 72.1 ± 0.3 kcal/mol   ΔE 11.5 ± 0.3 kcal/mol
- C=CC(C)CC(=O)O: Ea = 73.2 ± 0.3 kcal/mol   ΔE -7.8 ± 0.3 kcal/mol
- CC(C)/C=C\C(=O)O: Ea = 76.0 ± 0.3 kcal/mol   ΔE -8.3 ± 0.3 kcal/mol

NCN1CC=C=CN1
- C#CC=N.C=NCN: Ea = 32.3 ± 0.6 kcal/mol   ΔE -7.0 ± 0.6 kcal/mol
- C1=CCNNC=1.C=N: Ea = 64.5 ± 0.6 kcal/mol   ΔE 22.4 ± 0.6 kcal/mol
- NC[NH+]1CC#C[CH-]N1: Ea = 82.2 ± 0.7 kcal/mol   ΔE 68.7 ± 0.6 kcal/mol

CC=C=C(N)N.CN1NC1(C)S
- CCC(SC1(C)NN1C)=C(N)N: Ea = 47.0 ± 0.9 kcal/mol   ΔE -40.3 ± 0.8 kcal/mol
- CCC(=C(N)N)N1N(C)C1(C)S: Ea = 69.1 ± 0.8 kcal/mol   ΔE -36.3 ± 0.8 kcal/mol

C=NC(=C)N(O)CCN
- C=CN.C=N/C(C)=N\O: Ea = 52.8 ± 0.6 kcal/mol   ΔE 0.7 ± 0.6 kcal/mol
- C=C1N(O)CC(N)N1C: Ea = 60.7 ± 2.1 kcal/mol   ΔE -18.8 ± 0.6 kcal/mol
- C=NC(=C)/N=C\CN.O: Ea = 61.6 ± 0.7 kcal/mol   ΔE -23.4 ± 0.6 kcal/mol
- C=NC(=C)/N=C/CN.O: Ea = 65.0 ± 0.6 kcal/mol   ΔE -26.4 ± 0.6 kcal/mol